C#Cc1ccco1 with 6 partners: lowest calculated barriers found (gas phase, no zero-point energy; relative to separate molecules; machine-learned potential)

| partner | products | barrier (kcal/mol) | reaction energy (kcal/mol) |
|---|---|---|---|
| ozone | C#CC1=C[C@@H]2OOO[C@@H]2O1 | 4.0 ± 1.3 | -45.5 ± 1.3 |
| formonitrile oxide | c1coc(-c2ccno2)c1 | 13.7 ± 0.7 | -81.7 ± 0.7 |
| hydrogen bromide | C#CC1(Br)C=CCO1 | 24.6 ± 0.6 | 3.6 ± 0.6 |
| nitric acid | ON1OC=C(c2ccco2)O1 | 32.5 ± 0.8 | -20.8 ± 0.8 |
| phosphine | C#CC1(P)C=CCO1 | 42.5 ± 0.6 | 1.9 ± 0.6 |
| methanol | CO/C=C/c1ccco1 | 44.8 ± 0.4 | -35.7 ± 0.4 |